Lowest calculated barriers found (gas phase, electronic energies; reactants and products apart)

{"reactant": "NCC(=O)C=C(N)N", "reactions_kcal_mol": [{"product": "N=C(N)/C=C(\\O)CN", "reaction_energy": 3.9, "barrier": 7.3, "error": 0.6, "type": "[1,5] hydrogen shift"}, {"product": "N=C([NH3+])/C=C(\\[O-])CN", "reaction_energy": 31.0, "barrier": 52.0, "error": 0.6, "type": "[1,3] hydrogen shift"}, {"product": "N=C(N)CC(=O)CN", "reaction_energy": 5.3, "barrier": 56.9, "error": 0.6, "type": "[1,3] hydrogen shift"}, {"product": "NCC(O)=C=C(N)N", "reaction_energy": 39.5, "barrier": 73.8, "error": 0.6, "type": "[1,3] hydrogen shift"}, {"product": "C=N.NC(N)=CC=O", "reaction_energy": 27.6, "barrier": 107.0, "error": 0.6}]}


{"reactant": "SC1C[Si]12CCOCC2", "reactions_kcal_mol": [{"product": "S=CC[SiH]1CCOCC1", "reaction_energy": -13.0, "barrier": 47.9, "error": 2.1}, {"product": "S/C=C/[SiH]1CCOCC1", "reaction_energy": -10.8, "barrier": 59.0, "error": 2.1}, {"product": "C[Si]1(C=S)CCOCC1", "reaction_energy": -18.2, "barrier": 59.0, "error": 0.6}, {"product": "CC1S[Si]12CCOCC2", "reaction_energy": -30.7, "barrier": 59.9, "error": 0.6}, {"product": "C1=C[Si]12CCOCC2.S", "reaction_energy": 25.6, "barrier": 69.8, "error": 0.6, "type": "loss of hydrogen sulfide"}, {"product": "C=C[Si@]1(CCO)C[C@H]1S", "reaction_energy": 10.4, "barrier": 70.7, "error": 0.6}, {"product": "CC(S)[Si]1=CCOCC1", "reaction_energy": 12.9, "barrier": 76.5, "error": 2.1}]}


{"reactant": "CC(C)(N=S)C(=O)Cl", "reactions_kcal_mol": [{"product": "CC(C)=[N+]([S-])C(=O)Cl", "reaction_energy": -7.9, "barrier": 36.1, "error": 2.1, "type": "[1,2] shift of a group"}, {"product": "C/C(=C(/[O-])Cl)[N+](C)=S", "reaction_energy": -8.4, "barrier": 55.2, "error": 2.1, "type": "[1,2] shift of a group"}]}


{"reactant": "CC1(F)OC1=O.N=C1NOS1", "reactions_kcal_mol": [{"product": "CC1(F)OSC(N[O-])=[NH+]C1=O", "reaction_energy": -55.4, "barrier": 8.8, "error": 0.8}]}